Retro-[4+2] cycloaddition, calculated (gas phase, electronic energies; products apart; closed-shell steps only)

(reaction energy, barrier; eV)
- C[C@H]1OCC2=C[C@@H]1C(=N)CN2 → C=C1C=CC(=N)CN1.CC=O: -1.20 ± 0.03, 0.72 ± 0.03
- CC1=C(S)COC(C)O1 → C=C(S)C(C)=O.CC=O: 0.58 ± 0.03, 1.55 ± 0.03
- C=C1C#CC(=O)CO1 → C=C=C=C=C=O.C=O: 0.71 ± 0.02, 1.61 ± 0.02
- CC1=C(N=O)OCOC1 → C=C(C)C(=O)N=O.C=O: 0.90 ± 0.09, 1.76 ± 0.09
- S=C1CCOC(S)=N1 → C=C.O=C(S)N=C=S: 0.61 ± 0.02, 2.03 ± 0.02
- NC1=CCCC(Cl)O1 → C=CC(N)=O.C=CCl: 0.81 ± 0.02, 2.06 ± 0.02
- FC1=CPCNC1 → C=C(F)C=P.C=N: 1.56 ± 0.02, 2.11 ± 0.02
- CCC1=C=C(C)CCC1CN → C=C(C)C#CCC.C=CCN: 0.84 ± 0.03, 2.18 ± 0.03
- CC1=C(N)OCC(C)(C)C1=O → C=C(C)C.CC(=C=O)C(N)=O: 1.15 ± 0.03, 2.44 ± 0.03
- O=C1CCC=C=C1F → C#CC(F)=C=O.C=C: 1.68 ± 0.02, 2.66 ± 0.03
- C=NC1CCC=NN1 → C=CN=C.C=CN=N: 1.99 ± 0.02, 2.78 ± 0.03
- NC1=COC(=O)C(N)C1 → C=C(N)C=O.NC=C=O: 1.91 ± 0.03, 3.31 ± 0.03